Lowest calculated barriers found (electronic energies, gas phase; products apart; closed-shell steps only)

O=C1CCC=C1OCl

| product | barrier (kcal/mol) | reaction energy (kcal/mol) | kind |
|---|---|---|---|
| O=C1CCC=C(Cl)O1 | 53.9 ± 2.1 | -46.5 ± 0.6 |  |
| OC1=CCC=C1OCl | 76.8 ± 0.6 | 11.4 ± 0.6 | [1,3] hydrogen shift |
| O=C=CC/C=C/OCl | 82.2 ± 0.6 | 26.9 ± 0.6 |  |
| C/C=C\C(=C=O)OCl | 90.9 ± 2.2 | 30.8 ± 0.6 |  |
| OC1=C(OCl)C=CC1 | 99.6 ± 0.6 | 12.2 ± 0.6 | [1,5] hydrogen shift |

N/N=C/c1ccc(C(F)(F)F)cc1

| product | barrier (kcal/mol) | reaction energy (kcal/mol) | kind |
|---|---|---|---|
| N.N#Cc1ccc(C(F)(F)F)cc1 | 60.7 ± 0.9 | -15.9 ± 0.9 | loss of ammonia |
| N=NCc1ccc(C(F)(F)F)cc1 | 69.2 ± 0.9 | 9.8 ± 0.9 | [1,3] hydrogen shift |